Calculated reactions (gas phase, no zero-point energy; relative to separate molecules; closed-shell steps only; from a machine-learned potential)

reactant: C[C:2](/C=C/Cl)([CH3:1])[Cl:3]
product: C[C:2](/C=C/Cl)=[CH2:1].[ClH:3]
bonds: broken C1–H4, C2–Cl3; formed Cl3–H4
barrier: 2.08 ± 0.02 eV

reactant: C[C:1](C)([Cl:2])/[CH:3]=[CH:4]/Cl
product: C[C:1]1(C)[C@@H:3]([Cl:2])[C@@H:4]1Cl
bonds: broken C1–Cl2; formed C1–C4, Cl2–C3
barrier: 2.38 ± 0.09 eV

reactant: C[C:2](/C=C/Cl)([CH3:1])[Cl:3]
product: C[CH:2](/C=C/Cl)[CH2:1][Cl:3]
bonds: broken C1–H4, C2–Cl3; formed C1–Cl3, C2–H4
barrier: 2.83 ± 0.02 eV

reactant: CC(C)(Cl)/[CH:1]=[CH:2]/[Cl:3]
product: CC(C)(Cl)[C:1]#[CH:2].[ClH:3]
bonds: broken C1–H4, C2–Cl3; formed Cl3–H4
barrier: 3.41 ± 0.02 eV

* * *

reactant: [BH3-]N=C=[NH+:1]C(C)=[O:2]
product: [BH3-]N=C=[N:1]C(C)=[OH+:2]
bonds: broken N1–H3; formed O2–H3
barrier: 1.73 ± 0.02 eV

reactant: CC([NH+]=C=[N:1][BH3-:3])=[O:2]
product: CC1=[NH+][C][NH:1][BH2-:3][O:2]1
bonds: broken B3–H4; formed N1–H4, O2–B3
barrier: 1.78 ± 0.02 eV

reactant: [BH3-][N:1]=C=[NH+:2][C:3](=O)[CH3:4]
product: O=[C:3]=[CH2:4].[BH3-][NH:1]C#[NH+:2]
bonds: broken N2–C3, C4–H5; formed N1–H5
barrier: 2.59 ± 0.02 eV

reactant: [BH3-]N=C=[NH+]C([CH3:1])=[O:2]
product: [BH3-]N=C=[NH+]C(=[CH2:1])[OH:2]
bonds: broken C1–H3; formed O2–H3
barrier: 3.23 ± 0.02 eV

* * *

reactant: COC(C)(CN)[O:3][CH2:2]/C=[CH:1]/C
product: CO[C@](C)(CN)[O:3][C@@H:1](C)C=[CH2:2]
bonds: broken C2–O3; formed C1–O3
barrier: 2.70 ± 0.03 eV

reactant: C/C=C/CO[C:1](CN)([CH3:2])[O:3]C
product: C/C=C/CO[C:1](CN)=[CH2:2].C[OH:3]
bonds: broken C1–O3, C2–H4; formed O3–H4
barrier: 3.18 ± 0.03 eV

reactant: C/C=C/[CH2:1][O:2][C:3](C)(CN)OC
product: C/C=C/[CH:1]=[O:2].CO[CH:3](C)CN
bonds: broken C1–H4, O2–C3; formed C3–H4
barrier: 3.54 ± 0.03 eV

reactant: CC(CN)(OC/[CH:2]=[CH:1]/C)O[CH3:3]
product: C[C@@]1(CN)OC[CH2:2][C@H:1](C)[CH2:3]O1
bonds: broken C3–H4; formed C1–C3, C2–H4
barrier: 4.13 ± 0.03 eV

* * *

reactant: CC[C:1](/N=C(/S)[OH:3])(N(C)C)[OH:2]
product: CC/[C:1](=N\C(S)=[O:3])N(C)C.[OH2:2]
bonds: broken C1–O2, O3–H4; formed O2–H4
barrier: 0.63 ± 0.03 eV

reactant: CCC(O)(/N=[C:1](\[OH:2])[SH:3])N(C)C
product: CCC(O)(N=[C:1]=[S:3])N(C)C.[OH2:2]
bonds: broken C1–O2, S3–H4; formed O2–H4
barrier: 2.08 ± 0.03 eV

reactant: CCC(O)(/N=[C:1](\[OH:2])[SH:3])N(C)C
product: CCC(O)(N=[C:1]=[O:2])N(C)C.[SH2:3]
bonds: broken C1–S3, O2–H4; formed S3–H4
barrier: 2.55 ± 0.03 eV

reactant: CN(C)[C:2](O)(/N=C(/S)[OH:3])[CH2:1]C
product: CN(C)/[C:2](O)=N\C(S)=[O:3].C[CH3:1]
bonds: broken C1–C2, O3–H4; formed C1–H4
barrier: 2.74 ± 0.03 eV

* * *

reactant: C1S[C@]2([SH:3])O[C@H]12.NC1OC[C:2]1=[CH2:1]
product: N[C@@H]1OC[C@:2]1([CH3:1])[S:3][C@@]12O[C@@H]1CS2
bonds: broken S3–H4; formed C1–H4, C2–S3
barrier: 1.84 ± 0.04 eV

* * *

reactant: O=C(F)C1=C[CH2:1][NH:2]1
product: O=C(F)C(C=[CH2:1])=[NH:2]
bonds: broken C1–N2
barrier: 1.27 ± 0.02 eV

reactant: FC(C1=C[CH2:2]N1)=[O:1]
product: F/C(=C1\C=[CH:2]N1)[OH:1]
bonds: broken C2–H3; formed O1–H3
barrier: 3.51 ± 0.02 eV

* * *

reactant: C1=[N:2]C[C@]2([OH:1])CCPC[C@@H]2O1
product: C1=[NH+:2]C[C@]2([O-:1])CCPC[C@@H]2O1
bonds: broken O1–H3; formed N2–H3
barrier: 2.71 ± 0.04 eV

reactant: C1=NC[C@@:2]2([OH:1])[C@H](CPC[CH2:3]2)O1
product: C1=NC[C:2](=[O:1])C(CPC[CH3:3])O1
bonds: broken O1–H4, C2–C3; formed C3–H4
barrier: 4.05 ± 0.03 eV

reactant: C1=N[CH2:3][C@:2]2([OH:1])CCPC[C@@H]2O1
product: C(=N/[CH3:3])/OC1CPCC[C:2]1=[O:1]
bonds: broken O1–H4, C2–C3; formed C3–H4
barrier: 4.24 ± 0.03 eV

* * *

reactant: C[C@@H]1[C@@H](C)[C@H:2](C[SH:3])[CH2:1]1
product: CC([C@@H](C)[C@@H:2]1C[S:3]1)[CH3:1]
bonds: broken C1–C2, S3–H4; formed C1–H4, C2–S3
barrier: 3.02 ± 0.02 eV

reactant: C[C@H]1C[C@@H:1]([CH2:2][SH:3])[C@@H]1C
product: C[C@H]1C[CH2:1][C@@H]1C.[CH2:2]=[S:3]
bonds: broken C1–C2, S3–H4; formed C1–H4
barrier: 4.49 ± 0.03 eV